Isomers, calculated energies in kcal/mol (gas phase, no zero-point energy; best shapes found; from a machine-learned potential, ±0.4 kcal/mol)

isomer,energy
NCNC(=O)O,0.0
N=C(O)OCN,18.8
NCN=C(O)O,19.6
OC1(O)NCN1,36.9

---

isomer,energy
CCCOC(=O)C(F)[SiH3],0.0
CCCO/C(=C\F)O[SiH3],4.5
CCCO/C(O)=C(\F)[SiH3],24.2